Loss of ammonia, calculated (gas phase, no zero-point energy; closed-shell steps only)

(barrier; kcal/mol)
- N[C@]1(Cl)N=CC[C@H]1Br → ClC1=NC=CC1Br.N: 50.7 ± 0.6
- C/C(=N/S)C(N)C1CC1 → C/C(=C/C1CC1)N=S.N: 43.5 ± 2.1
- CC(CN)N1CCCN1 → C=C(C)N1CCCN1.N: 74.2 ± 0.6
- C=NC(=C)CON → C=NC(=C)C=O.N: 62.0 ± 0.5
- C[C@H]1N[C@@H](N)C[C@@H]1/C=N/O → C[C@H]1N=CC[C@@H]1/C=N/O.N: 55.7 ± 0.7
- CCC(C)(N)SCCl → C/C=C(\C)SCCl.N: 76.2 ± 0.6